Ring closure (ring of 4), calculated barrier (electronic energies, gas phase; closed-shell steps only)

barrier in kcal/mol
CC/C(F)=C(\O)N=N>>CCC1(F)NN=C1O  44.0 ± 0.6
C=CC(=C)OCOC>>COCOC1=CCC1  46.0 ± 0.3
C=CC(=C)CN(C)CC>>CCN(C)CC1=CCC1  45.4 ± 0.7
CC/C=C/C(=S)C(C)OC>>CC[C@@H]1C=C([C@H](C)OC)S1  30.4 ± 0.7
C#C/C(C#CCOC)=C\O>>C#CC1=C=C(COC)C1O  78.4 ± 2.0
C=c1cc(C)oc1=C>>CC1=CC2=C(CC2)O1  53.6 ± 0.4
C=C(O)C(=O)C(O)(O)F>>OC1=C(C(O)(O)F)OC1  67.1 ± 0.6
CN/C(=C/Cl)N=C=O>>CNC1=NC(=O)C1Cl  34.0 ± 0.6
C=CC1=C(C)C(N)(Cl)C(=O)O1>>C[C@@]12CC=C1OC(=O)[C@]2(N)Cl  59.3 ± 0.8
CC(C)C(C)(N)C#CO>>CC(C)C1(C)[C-]=C(O)[NH2+]1  46.4 ± 0.6